Isomers by computed energy, kcal/mol (gas phase, no zero-point energy; best shapes found; machine-learned potential, ±0.6 kcal/mol)

CC(=O)CCS(=O)(=O)Cl < C/C(O)=C/CS(=O)(=O)Cl < C=C(O)CCS(=O)(=O)Cl < C[C@]1(O)C[C@@H]1S(=O)(=O)Cl < CC(=O)CC=S(=O)(O)Cl < CC1(O)CC=S(=O)(Cl)O1 < C=C1CCS(=O)(O)(Cl)O1
0, 7, 12, 23, 40, 43, 48

---

O=C1N[C@H](Cc2ccccc2)[C@@H]1Cl < N=C(Cc1ccccc1)C(Cl)C=O < OC1=N[C@H](Cc2ccccc2)[C@@H]1Cl < NC(Cc1ccccc1)C(Cl)=C=O < OC1=C(Cl)C(Cc2ccccc2)N1
0, 10, 16, 20, 29

---

O=C[C@]12CCC[Si@H]1S2 < O=C=C1CCC[SiH2]S1 < C=C[SiH2]SC(=C)C=O < O=C=C=CCC[SiH2]S < C=CC[SiH2]SC#CO < O=C=C(S)CCC=[SiH2]
0, 5, 22, 35, 55, 66

---

C=C(CC)[C@@H]1C(=O)N[C@@H]1C(C)(C)C < CC(C)(C)[C@H]1NC(=O)[C@H]1C1CCC1 < CC(C)(C)/C=[NH+]\C([O-])=C\C1CCC1
0, 5, 46

---

N=C(N)CC(N)O < NC(N)=CC(N)O < [NH-]/C(N)=C/C([NH3+])O
0, 10, 48

---

C=C/C(F)=C1/NB1CC < CCB1NC1=C=CCF < C=CC#CB(CC)NF < FNB1C#CCCCC1
0, 17, 23, 25